Computed reactions, easiest found (electronic energies, gas phase; reactants and products apart; closed-shell steps only; machine-learned potential)

Reactant: C[C@@H]1NN[C@H]1O.N=C1CCC1=N
Product: C[C@@H]1NN[C@H]1O[C@]1(N)CCC1=N
Barrier: 47.7 ± 0.8 kcal/mol
Reaction energy: -11.8 ± 0.8 kcal/mol

* * *

Reactant: CNC.OCCCF
Product: CN(C)CCCO.F
Barrier: 52.2 ± 0.6 kcal/mol
Reaction energy: -6.7 ± 0.6 kcal/mol

Reactant: CNC.OCCCF
Product: CN.COCCCF
Barrier: 81.1 ± 0.6 kcal/mol
Reaction energy: +2.8 ± 0.6 kcal/mol

* * *

Reactant: [BH3-]/[O+]=C(\Cl)CCC=C
Product: BOC(Cl)CCC=C
Barrier: 16.5 ± 0.6 kcal/mol
Reaction energy: -37.3 ± 0.6 kcal/mol

* * *

Reactant: CN[C@@H](C)O[C@H](O)[C@H](C)CO
Product: CC(C=O)CO.CNC(C)O
Barrier: 46.4 ± 0.8 kcal/mol
Reaction energy: +12.2 ± 0.8 kcal/mol

Reactant: CN[C@@H](C)O[C@H](O)[C@H](C)CO
Product: C/C=N/C.CC(CO)C(O)O
Barrier: 49.6 ± 0.8 kcal/mol
Reaction energy: +11.8 ± 0.8 kcal/mol

Reactant: CN[C@@H](C)O[C@H](O)[C@H](C)CO
Product: CCCO.CNC(C)OC=O
Barrier: 92.9 ± 0.8 kcal/mol
Reaction energy: +1.8 ± 0.8 kcal/mol

* * *

Reactant: FCc1ccco1.c1ccoc1
Product: FC[C@@]12OC=C[C@@H]1[C@H]1C=C[C@@H]2O1
Barrier: 32.2 ± 0.8 kcal/mol
Reaction energy: +1.3 ± 0.8 kcal/mol

Reactant: FCc1ccco1.c1ccoc1
Product: FCC1(c2ccco2)C=CCO1
Barrier: 51.2 ± 0.9 kcal/mol
Reaction energy: -5.7 ± 0.8 kcal/mol

Reactant: FCc1ccco1.c1ccoc1
Product: F/C=C1/OC=C[C@@H]1[C@@H]1C=COC1
Barrier: 51.6 ± 0.8 kcal/mol
Reaction energy: +12.3 ± 0.8 kcal/mol

Reactant: FCc1ccco1.c1ccoc1
Product: FC[C@@H]1C=C[C@@H](c2ccoc2)O1
Barrier: 57.0 ± 0.8 kcal/mol
Reaction energy: -4.8 ± 0.8 kcal/mol

* * *

Reactant: CF.N
Product: CN.F
Barrier: 68.0 ± 0.3 kcal/mol
Reaction energy: -2.9 ± 0.2 kcal/mol

Reactant: CF.N
Product: NCF.[H][H]
Barrier: 117.3 ± 0.2 kcal/mol
Reaction energy: +11.9 ± 0.2 kcal/mol

* * *

Reactant: C#CP.CC1=NOC1=O
Product: CC1(C=C=P)NOC1=O
Barrier: 18.9 ± 0.6 kcal/mol
Reaction energy: -27.2 ± 0.6 kcal/mol

Reactant: C#CP.CC1=NOC1=O
Product: CC1C(=O)ON1C=C=P
Barrier: 24.9 ± 0.6 kcal/mol
Reaction energy: -23.1 ± 0.6 kcal/mol

* * *

Reactant: CC1=C(F)CC=N1
Product: CC1=NCC=C1F
Barrier: 29.1 ± 0.5 kcal/mol
Reaction energy: -4.5 ± 0.5 kcal/mol

Reactant: CC1=C(F)CC=N1
Product: CC1=NC=CC1F
Barrier: 35.3 ± 0.5 kcal/mol
Reaction energy: +2.5 ± 0.5 kcal/mol